Loss of water, calculated barrier (electronic energies, gas phase; closed-shell steps only; from a machine-learned potential, ±0.6 kcal/mol)

(barrier; kcal/mol)
CC(C)(C)C(N)O>>CC(C)(C)C=N.O  53.3
N[C@@]1(S)CS[C@H](O)C1>>NC1(S)C=CSC1.O  68.8
NN1CN2CC(O)(O)N2C1>>NN1CN2CC(=O)N2C1.O  44.8
CN1CC(C)(O)SSN=C1Cl>>Cc1cn(C)c(Cl)nss1.O  73.0
CO/C(NC(O)CO)=C(\C)S>>COC(/N=C\CO)=C(\C)S.O  63.4
OCC1CCSN1O>>O.OCC1=NSCC1  45.6
NO[C@@H]1N[C@@H]1O>>NOC1C=N1.O  63.2
CC(C(O)O)N(O)C=N>>CC(N=C=N)C(O)O.O  76.8